Calculated reactions and barriers (electronic energies, gas phase; products apart, ions in contact)

reactant: O=C[C@H](Cl)[C@H:5]1[C@H:2]([NH2:1])[C@@H:3]1[Br:4]
product: O=CC(Cl)/[CH:5]=[CH:3]/[CH:2]=[NH:1].[BrH:4]
bonds: broken N1–H6, C2–C5, C3–Br4; formed Br4–H6
barrier: 24.5 ± 0.6 kcal/mol
reaction energy: 3.8 ± 0.7 kcal/mol

reactant: C=[C:1]=C=[C:2]([SiH2]Br)[CH:3](C)[NH2:4]
product: C=[CH:1]C#[C:2][SiH2]Br.C[CH:3]=[NH:4]
bonds: broken C2–C3, N4–H5; formed C1–H5
barrier: 41.1 ± 0.6 kcal/mol
reaction energy: 6.6 ± 0.6 kcal/mol

reactant: CC(N)C(=C=C=[CH2:1])[SiH2:2]Br
product: CC(N)/C(C#C[CH3:1])=[SiH:2]\Br
bonds: broken Si2–H3; formed C1–H3
barrier: 54.3 ± 0.6 kcal/mol
reaction energy: 10.9 ± 0.6 kcal/mol

reactant: C=C=C=C([SiH2]Br)[CH:1]([CH3:2])[NH2:3]
product: C=C=C=C([SiH2]Br)[CH:1]=[CH2:2].[NH3:3]
bonds: broken C1–N3, C2–H4; formed N3–H4
barrier: 70.2 ± 0.7 kcal/mol
reaction energy: 14.3 ± 0.6 kcal/mol

reactant: NC([C:2](=C=C=[CH2:1])[SiH2]Br)[CH3:3]
product: N[C@H]1[C@:2](C#C[CH3:1])([SiH2]Br)[CH2:3]1
bonds: broken C3–H4; formed C1–H4, C2–C3
barrier: 78.3 ± 0.6 kcal/mol
reaction energy: -1.7 ± 0.6 kcal/mol

reactant: CO/C(=[CH:1]/F)[O:2][CH:3](C)[SH:4]
product: COC([CH2:1]F)=[O:2].C[CH:3]=[S:4]
bonds: broken O2–C3, S4–H5; formed C1–H5
barrier: 23.4 ± 0.6 kcal/mol
reaction energy: -14.0 ± 0.6 kcal/mol

reactant: CO/C(=[CH:1]/F)[O:2][CH:3](S)[CH3:4]
product: COC([CH2:1]F)=[O:2].S[CH:3]=[CH2:4]
bonds: broken O2–C3, C4–H5; formed C1–H5
barrier: 39.4 ± 0.7 kcal/mol
reaction energy: -11.3 ± 0.6 kcal/mol

reactant: CO/C(=C/F)[O:1][CH:2](C)[SH:3]
product: CO/C(=C/F)[OH:1].C[CH:2]=[S:3]
bonds: broken O1–C2, S3–H4; formed O1–H4
barrier: 46.1 ± 0.6 kcal/mol
reaction energy: 14.8 ± 0.7 kcal/mol

reactant: CO/C(=[CH:1]/F)[O:2][CH:3](C)S
product: COC([C@@H:1](F)[C@@H:3](C)S)=[O:2]
bonds: broken O2–C3; formed C1–C3
barrier: 57.8 ± 2.1 kcal/mol
reaction energy: -39.9 ± 0.6 kcal/mol

reactant: CSCCN(S)[CH:1]([CH3:2])[Br:3]
product: CSCCN(S)[CH:1]=[CH2:2].[BrH:3]
bonds: broken C1–Br3, C2–H4; formed Br3–H4
barrier: 30.6 ± 0.6 kcal/mol
reaction energy: 23.9 ± 0.7 kcal/mol

reactant: C[CH:3](N(S)CC[S:2][CH3:1])[Br:4]
product: C[CH2:3]N(S)CC[S+:2]([CH2-:1])[Br:4]
bonds: broken C1–H5, C3–Br4; formed S2–Br4, C3–H5
barrier: 63.3 ± 0.7 kcal/mol
reaction energy: 32.9 ± 0.6 kcal/mol

reactant: CC(Br)N(S)[CH2:3][CH2:2][S:1]C
product: CC(Br)N(S)[CH:3]=[CH2:2].C[SH:1]
bonds: broken S1–C2, C3–H4; formed S1–H4
barrier: 73.6 ± 0.7 kcal/mol
reaction energy: 21.1 ± 0.6 kcal/mol

reactant: CS[CH2:1][CH2:2][N:3](S)C(C)Br
product: CC(Br)[NH:3]S.CS[CH:1]=[CH2:2]
bonds: broken C1–H4, C2–N3; formed N3–H4
barrier: 75.1 ± 0.6 kcal/mol
reaction energy: 17.6 ± 0.6 kcal/mol

reactant: CSCC[N:1](S)[CH:2]([CH3:3])[Br:4]
product: CSCC[NH+:1](S)[CH:2]=[CH2:3].[Br-:4]
bonds: broken C2–Br4, C3–H5; formed N1–H5
barrier: 82.2 ± 0.6 kcal/mol
reaction energy: 35.6 ± 0.7 kcal/mol